Easiest reactions found, calculated (electronic energies, gas phase; reactants and products apart; closed-shell steps only)

reactant: C#CC1(N)C=C1.C=C[SiH3]
product: C#C[C@@]1(N)C[C@H]1CC=[SiH2]
barrier: 27 ± 1 kcal/mol
reaction energy: -32 ± 1 kcal/mol

reactant: C#CC1(N)C=C1.C=C[SiH3]
product: C#C[C@@]1(N)C[C@@H]1CC=[SiH2]
barrier: 28 ± 1 kcal/mol
reaction energy: -31 ± 1 kcal/mol

reactant: C#CC1(N)C=C1.C=C[SiH3]
product: NC1(/C=C/CC=[SiH2])C=C1
barrier: 38 ± 1 kcal/mol
reaction energy: -20 ± 1 kcal/mol

reactant: C#CC1(N)C=C1.C=C[SiH3]
product: C=C(CC=[SiH2])C1(N)C=C1
barrier: 39 ± 1 kcal/mol
reaction energy: -19 ± 1 kcal/mol

reactant: C#CC1(N)C=C1.C=C[SiH3]
product: C#CC1(NCC[SiH3])C=C1
barrier: 46 ± 1 kcal/mol
reaction energy: -20 ± 1 kcal/mol

reactant: C#CC1(N)C=C1.C=C[SiH3]
product: C=C[SiH2]/C=C/C1(N)C=C1
barrier: 50 ± 1 kcal/mol
reaction energy: -47 ± 1 kcal/mol

reactant: NCC1(F)CBCO1
product: F.NCC1=CBCO1
barrier: 40 ± 1 kcal/mol
reaction energy: 6 ± 1 kcal/mol

reactant: NCC1(F)CBCO1
product: NCC1(F)C=[BH-]C[OH+]1
barrier: 64 ± 1 kcal/mol
reaction energy: 42 ± 1 kcal/mol

reactant: NCC1(F)CBCO1
product: N/C=C(\F)CBCO
barrier: 81 ± 1 kcal/mol
reaction energy: 19 ± 1 kcal/mol

reactant: NCC1(F)CBCO1
product: C[C@@]1(F)OCB[C@H]1N
barrier: 85 ± 1 kcal/mol
reaction energy: 7 ± 1 kcal/mol

reactant: NCC1(F)CBCO1
product: C=N.FC1CBCO1
barrier: 114 ± 1 kcal/mol
reaction energy: 28 ± 1 kcal/mol

reactant: COC1=C(C)N1N
product: CO[C]/C(C)=N/N
barrier: 16 ± 1 kcal/mol
reaction energy: -8 ± 1 kcal/mol

reactant: COC1=C(C)N1N
product: COC1(N)N=C1C
barrier: 28 ± 1 kcal/mol
reaction energy: -56 ± 1 kcal/mol

reactant: CSC(=O)NN.NC1=C(O)C1
product: CS[C@@H](NN)O[C@@]1(O)C=C1N
barrier: 43 ± 1 kcal/mol
reaction energy: 3 ± 1 kcal/mol

reactant: CCCNC(Cl)(Br)C=O
product: Br.CCC/N=C(\Cl)C=O
barrier: 19 ± 1 kcal/mol
reaction energy: 12 ± 1 kcal/mol

reactant: CCCNC(Cl)(Br)C=O
product: CCCBr.N=C(Cl)C=O
barrier: 70 ± 1 kcal/mol
reaction energy: 12 ± 1 kcal/mol

reactant: CCCNC(Cl)(Br)C=O
product: O=CCCCNC(Cl)Br
barrier: 94 ± 1 kcal/mol
reaction energy: 0 ± 1 kcal/mol

reactant: C/C=C(/C#CBr)OC(C)(C)C
product: C=C(C)C.CCC(=O)C#CBr
barrier: 43 ± 1 kcal/mol
reaction energy: 8 ± 1 kcal/mol

reactant: C/C=C(/C#CBr)OC(C)(C)C
product: C/C=C(\O)C#CBr.C=C(C)C
barrier: 57 ± 1 kcal/mol
reaction energy: 16 ± 1 kcal/mol

reactant: C/C=C(/C#CBr)OC(C)(C)C
product: C/C=C1\OC(C)(C)C\C1=C\Br
barrier: 66 ± 2 kcal/mol
reaction energy: -43 ± 1 kcal/mol

reactant: C/C=C(/C#CBr)OC(C)(C)C
product: C=CC(=C=CBr)OC(C)(C)C
barrier: 68 ± 1 kcal/mol
reaction energy: -7 ± 1 kcal/mol

reactant: C/C=C(/C#CBr)OC(C)(C)C
product: CC(C(=O)C#CBr)C(C)(C)C
barrier: 72 ± 2 kcal/mol
reaction energy: -13 ± 1 kcal/mol

reactant: C=N[C@@H](C)O[C@H](O)N(C)C
product: C=NC(C)O.CN(C)C=O
barrier: 31 ± 1 kcal/mol
reaction energy: -3 ± 1 kcal/mol

reactant: C=N[C@@H](C)O[C@H](O)N(C)C
product: C/C=N\COC(O)N(C)C
barrier: 67 ± 1 kcal/mol
reaction energy: 2 ± 1 kcal/mol

reactant: C=N[C@@H](C)O[C@H](O)N(C)C
product: C=CN=C.CN(C)C(O)O
barrier: 71 ± 1 kcal/mol
reaction energy: 18 ± 1 kcal/mol

reactant: CN1CCCCN1
product: C[NH+]1CCC[CH-]N1
barrier: 73 ± 1 kcal/mol
reaction energy: 71 ± 1 kcal/mol

reactant: CN1CCCCN1
product: C=NCCCCN
barrier: 73 ± 1 kcal/mol
reaction energy: -6 ± 1 kcal/mol

reactant: CN1CCCCN1
product: CN1CC[CH-]C[NH2+]1
barrier: 78 ± 1 kcal/mol
reaction energy: 74 ± 1 kcal/mol

reactant: CN1CCCCN1
product: C=NN(C)CCC
barrier: 116 ± 1 kcal/mol
reaction energy: 12 ± 1 kcal/mol

reactant: CC1=CN=C([SiH3])OC1C
product: C/C=C(C)\C=N/C(=O)[SiH3]
barrier: 33 ± 1 kcal/mol
reaction energy: 9 ± 1 kcal/mol

reactant: CC1=CN=C([SiH3])OC1C
product: [C-]#[N+]/C=C(/C)C(C)O[SiH3]
barrier: 38 ± 1 kcal/mol
reaction energy: -2 ± 1 kcal/mol

reactant: CC1=CN=C([SiH3])OC1C
product: CC1=C(C)OC([SiH3])N=C1
barrier: 48 ± 1 kcal/mol
reaction energy: 6 ± 1 kcal/mol

reactant: CC1=CN=C([SiH3])OC1C
product: CC1=COC(C)([SiH3])N=C1
barrier: 69 ± 1 kcal/mol
reaction energy: 7 ± 1 kcal/mol

reactant: CC1=CN=C([SiH3])OC1C
product: C[C@@]12C=N[C@@H]([SiH3])O[C@@H]1C2
barrier: 72 ± 1 kcal/mol
reaction energy: 24 ± 1 kcal/mol

reactant: NOC1(N)CO1
product: N=C(CO)ON
barrier: 22 ± 1 kcal/mol
reaction energy: -20 ± 1 kcal/mol

reactant: NOC1(N)CO1
product: COC(=[NH2+])O[NH-]
barrier: 47 ± 1 kcal/mol
reaction energy: 17 ± 1 kcal/mol

reactant: NOC1(N)CO1
product: COC(=N)ON
barrier: 52 ± 1 kcal/mol
reaction energy: -19 ± 1 kcal/mol

reactant: C1=C2CN=C2C1.F/C=C1/NS1
product: F[C@@H](C1=NS1)[C@]12CCC1=NC2
barrier: 7 ± 1 kcal/mol
reaction energy: -64 ± 1 kcal/mol

reactant: C1=C2CN=C2C1.F/C=C1/NS1
product: F[C@@H]1[C@H]2CC3=C2CN3[C@@]12NS2
barrier: 23 ± 1 kcal/mol
reaction energy: -28 ± 1 kcal/mol

reactant: C=CC(=O)C#CC(C)Cl
product: C=CC(O)=C=C=C(C)Cl
barrier: 58 ± 1 kcal/mol
reaction energy: 12 ± 1 kcal/mol

reactant: C=CC(=O)C#CC(C)Cl
product: C=CC(O)=C=C1CC1Cl
barrier: 77 ± 1 kcal/mol
reaction energy: 28 ± 1 kcal/mol